Computed reactions, easiest found (gas phase, electronic energies; reactants and products apart; closed-shell steps only; from a machine-learned potential)

reaction, barrier, reaction energy (kJ/mol)
C=C[C@H]1CO[C@]1(O)/N=C(\O)F >> C=CC(CO)/C(O)=N\C(=O)F  30 ± 3  -91 ± 3
C=C[C@H]1CO[C@]1(O)/N=C(\O)F >> C=CC(CO)C(=O)/N=C(\O)F  142 ± 3  -81 ± 3
C=C[C@H]1CO[C@]1(O)/N=C(\O)F >> C/C=C\COC(=O)/N=C(\O)F  148 ± 3  -111 ± 3
C=C[C@H]1CO[C@]1(O)/N=C(\O)F >> C=CCCO/C(O)=N/C(=O)F  156 ± 3  -122 ± 3
C=C[C@H]1CO[C@]1(O)/N=C(\O)F >> C/C=C/COC(=O)/N=C(\O)F  161 ± 3  -118 ± 3
C=C[C@H]1CO[C@]1(O)/N=C(\O)F >> C=CC=C.O=C(O)/N=C(\O)F  196 ± 3  -61 ± 3
C=C1CCC1(C)NC >> C=N.CC1=C(C)CC1  237 ± 2  67 ± 2
C=C1CCC1(C)NC >> C=C(C)NC.C=C=C  290 ± 2  111 ± 2
C=C1CCC1(C)NC >> C.C=C1CC/C1=N/C  436 ± 2  55 ± 2
C=C1CCC1(C)NC >> C[C@]12CC[C@@H]1CCN2  452 ± 2  31 ± 2
C=C[C@H]1C(=N)[C@@]1(S)Cl >> C=C/C=C(/N)C(=S)Cl  78 ± 2  -119 ± 2
C=C[C@H]1C(=N)[C@@]1(S)Cl >> C=CC1C(=N)C1=S.Cl  228 ± 2  93 ± 2
C=C[C@H]1C(=N)[C@@]1(S)Cl >> C=CCC(S)(Cl)C#N  315 ± 3  -137 ± 2
SC1=CNSCC1 >> N=CC1(S)CCS1  186 ± 9  11 ± 2
SC1=CNSCC1 >> N=C=C(S)CCS  227 ± 9  48 ± 2
SC1=CNSCC1 >> S=C1CCSNC1  245 ± 2  -10 ± 2
SC1=CNSCC1 >> N=CC(S)CC=S  246 ± 2  29 ± 2
SC1=CNSCC1 >> C=C/C(S)=C\NS  273 ± 9  65 ± 2
SC1=CNSCC1 >> S=C1C=NSCC1.[H][H]  339 ± 2  94 ± 2
C/C=C/CC(=N)ON >> C/C=C/CC#N.NO  274 ± 2  47 ± 2
C/C=C/CC(=N)ON >> CCC1CC(=N)ON1  277 ± 2  -44 ± 2
C1=NOCCC1.C[C@H]1O[C@H]1CO >> C[C@H]1O[C@H]1CO[C@H]1CCCON1  197 ± 4  -31 ± 4